Calculated reaction energies (electronic energies, gas phase; products apart; closed-shell steps only; machine-learned potential, ±3 kJ/mol)

C#C[CH2:1]C(C)(C)[C:2](NC)=[CH2:3] → C#C[C@@H:1]1C(C)(C)[C@@:2]1(NC)[CH3:3] (rearrangement): broken C1-H4; formed C1-C2, C3-H4; energy change 39 kJ/mol

C#CCC(C)(C)C(=[CH2:1])[NH:2]C → C#CCC(C)(C)/C([CH3:1])=[N:2]\C ([1,3] hydrogen shift): broken N2-H3; formed C1-H3; energy change 15 kJ/mol

C#CCC(C)(C)[C:1](=C)[NH:2][CH3:3] → C#CCC(C)(C)[CH:1]=C.[NH:2]=[CH2:3] (fragmentation): broken C1-N2, C3-H4; formed C1-H4; energy change 96 kJ/mol


CCC1(C)C[S:1][P:2]1[SH:3] → CCC(C)(C[SH:1])[P:2]=[S:3] (rearrangement): broken S1-P2, S3-H4; formed S1-H4; energy change 58 kJ/mol

CC[C:1]1(C)[CH2:2][S:3][P:4]1S → CC[C:1](C)=[CH2:2].S[P:4]=[S:3] (retro-[2+2] cycloaddition): broken C1-P4, C2-S3; energy change 65 kJ/mol

CC[C:1]1(C)CS[P:2]1[SH:3] → CC[CH:1](C)CS[P:2]=[S:3] (rearrangement): broken C1-P2, S3-H4; formed C1-H4; energy change -32 kJ/mol

CC[C:1]1(C)[CH2:2][S:3][P:4]1S → CC/[C:1](C)=[P:4]\S.[CH2:2]=[S:3] (retro-[2+2] cycloaddition): broken C1-C2, S3-P4; energy change 190 kJ/mol


CC(O)/[N:4]=C(\F)[O:3][CH2:2][CH3:1] → CC(O)[NH:4]C(F)=[O:3].[CH2:1]=[CH2:2] (loss of ethylene): broken C1-H5, C2-O3; formed N4-H5; energy change -15 kJ/mol

CCO/C(F)=[N:1]/[CH:2](C)[OH:3] → CCOC(F)=[NH:1].C[CH:2]=[O:3] (loss of acetaldehyde): broken N1-C2, O3-H4; formed N1-H4; energy change 45 kJ/mol

CC(O)/[N:3]=C(\F)[O:2][CH2:1]C → CC(O)[N:3](C(F)=[O:2])[CH2:1]C ([1,3] shift of a group): broken C1-O2; formed C1-N3; energy change -98 kJ/mol

CCO/C(F)=N/[CH:1]([CH3:2])[OH:3] → CCO/C(F)=N/[CH:1]=[CH2:2].[OH2:3] (loss of water): broken C1-O3, C2-H4; formed O3-H4; energy change 64 kJ/mol

CCO/C(F)=N/[CH:1]([CH3:2])[OH:3] → CCO/C(F)=N/[CH:1]=[O:3].[CH4:2] (loss of methane): broken C1-C2, O3-H4; formed C2-H4; energy change 35 kJ/mol